Calculated reaction energies (gas phase, electronic energies; relative to separate molecules; products apart, ions in contact; closed-shell steps only)

product, reaction energy (eV)

Start: CC1N=C1N.O=c1[nH][nH]nc1Cl
C/C=C(\[NH-])N.O=C1N=[NH+]N=C1Cl	0.49 ± 0.09

---

Start: C=C[C@@H]1[C@@H](N)OC(=S)N1C
C=CC(C=N)N(C)C(=O)S	0.56 ± 0.03
C=CC(C=N)N(C)C(O)=S	0.57 ± 0.03
C/C=C/N(C)C(=S)OC=N	0.58 ± 0.03
C=Cc1coc(=S)n1C.N	0.57 ± 0.03
C=CC(C(N)=O)N(C)C=S	-0.07 ± 0.03
C=C=CC(N)O/C(S)=N/C	1.75 ± 0.03
CN1C(=S)O[C@@H]2NCC[C@H]21	0.52 ± 0.03

---

Start: C[C@@]12C=C1O[C@@H](O)C2
C=CO.CC1=CC1=O	-0.34 ± 0.01
CC1(CC=O)C=C1O	-0.97 ± 0.01
CC12C=COC1=C2.O	0.80 ± 0.01

---

Start: CC(O)N(C)CN(C)O
CC=O.CNCN(C)O	0.70 ± 0.03
C/N=C/N(C)C(C)O.O	-1.33 ± 0.03
C/N=C\N(C)C(C)O.O	-0.96 ± 0.03

---

Start: C=C/[Si-]=[O+]\C=C\O
C[C@@H]1[Si-]=[O+][C@@H]1C=O	-0.70 ± 0.02

---

Start: C[C@@]1(N)C(=O)N[C@@H]1F
CC(N)(C=N)C(=O)F	-0.02 ± 0.02
C/C(N)=C/F.N=C=O	0.53 ± 0.02
CC1(N)C=NC1=O.F	1.22 ± 0.02

---

Start: C[C@@]12C[C@@H]1C[Si@@]2(C)O
C[C@H]1C[C@@]1(C)[Si](C)=O	0.65 ± 0.02
CC1=CC[Si](C)(O)C1	-1.09 ± 0.02
C=[Si](O)C[C@H]1C[C@@H]1C	1.44 ± 0.02
C=C1[C@H](C)C[Si@@]1(C)O	-0.14 ± 0.02

---

Start: C/C=C/C1=CC1(CC)NN
C=C(/C=C/C)/C(CC)=N/N	-1.69 ± 0.03
CC=C=C1C=C1CC.NN	1.86 ± 0.03
CCC(C)/C=C1C=C/1NN	0.21 ± 0.03